Substituent effects on [R]CC(=N)O, computed (gas phase, electronic energies; closed-shell steps only; lowest routes found; machine-learned potential)

R = isopropyl: CC(C)CC(=N)O → CC(C)/C=C(/N)O

barrier, reaction energy (kcal/mol)
- chloromethyl  70.9 ± 0.4  9.2 ± 0.4
- propynyl  68.8 ± 0.5  4.8 ± 0.5
- fluoro  89.2 ± 0.4  15.0 ± 0.3
- cyclobutyl  88.6 ± 0.6  12.5 ± 0.6
- trifluoromethoxy  88.8 ± 0.6  11.9 ± 0.6
- cyanomethyl  70.1 ± 0.5  11.1 ± 0.5
- carboxymethyl  73.0 ± 0.6  12.4 ± 0.6
- vinyl  68.7 ± 0.4  7.6 ± 0.4
- phenoxy  72.9 ± 0.8  12.0 ± 0.8
- H  73.1 ± 0.3  13.1 ± 0.3
- chloro  86.8 ± 0.3  13.9 ± 0.3
- isopropyl  88.9 ± 0.5  13.5 ± 0.5